Calculated relative energies of isomers, kJ/mol (electronic energies, gas phase; best shapes found; from a machine-learned potential, ±2 kJ/mol)

isomer,energy
C=C(C=C=C=O)CCl,0
O=C=C1C=C(CCl)C1,1
ClCC1=CC#COC1,242

---

isomer,energy
C=C(N)CC(N)=O,0
CC(=N)CC(=N)O,41
N=C1CC(N)CO1,51
C=C(N)CC(=N)O,54
NC1=CC(O)NC1,78
C=C1CC(N)(O)N1,128